Isomers by computed energy, kJ/mol (gas phase, no zero-point energy; best shapes found; machine-learned potential, ±3 kJ/mol)

isomer,energy
COC(=O)/C=N/N,0
COC(=O)CN=N,27
CO/C(O)=C\N=N,112
COC(O)=C=NN,193

isomer,energy
C=NC(=N)C(NC)=C(C)C,0
CC(C)=C1C(=N)N(C)N1C,75
C=C(C)C1=C(N)N(C)N1C,132

isomer,energy
C/C(C#CBr)=C/C#N,0
C=C(C#CBr)CC#N,14
N#C[C@@H]1C[C@@H]1C#CBr,50

isomer,energy
COC(C)(C)N(C)C=O,0
CNC1COC(C)(C)O1,14
C/N=C/OC(C)(C)OC,59

isomer,energy
C/C=N/CNC(=O)S,0
C/C=N/C/N=C(\O)S,53
CC1NCN1C(=O)S,55
C/C=N\C/N=C(\O)S,65
CC1NC[NH+]1C(=O)[S-],108
C/C=[NH+]/C/N=C(\[O-])S,137
C/C=[NH+]/C/N=C(/[O-])S,143
C=[NH+]C(C)/N=C(/[O-])S,156

isomer,energy
O=CCC1=NC(=O)CC1,0
C=COC(=O)CCC#N,22
N#CCCC(=O)CC=O,26
C=CO/C(O)=C\CC#N,136
C=COC(=O)CC=C=N,137

isomer,energy
CC#CC1=C(C)CC(C)=N1,0
CC#CC1=NC(C)=CC1C,11
CC#CC1N=C(C)C=C1C,14
CC#CC1(C)C=CC(C)=N1,22
CC#C[C@@]12C[C@@H]1CC(C)=N2,61
CC#C[C@@]12C[C@@H]1C=C(C)N2,87
C=C/C=C(/C)N=C=C=CC,145

isomer,energy
C=C1CC/C(=N\O)S1,0
CC1=C(SN=O)CC1,146
C[C@@]12CC[C@]1(N=O)S2,153
CC1=[S+]/C(=N/[O-])CC1,159
CC1=CCC1(S)N=O,175
C=C1CCC1(S)N=O,176

isomer,energy
C=C[C@@]1(C=C=O)C[C@@H]1N,0
C=CC(=C=C=O)C(C)N,1
C=C[C@@]1(C=C=O)N[C@@H]1C,6
CC1[NH2+]CC=C1C#C[O-],82

isomer,energy
CO[C@@H]1C(=S)NO[C@H]1C,0
CO[C@@H]1C(S)=NO[C@H]1C,1
COC1=C(S)NOC1C,71